Calculated reactions, lowest barriers found (electronic energies, gas phase; reactants and products apart; closed-shell steps only; from a machine-learned potential)

reactant: C=CC=C.c1c[nH]cn1
product: C1=CC[C@H]2N=CN[C@H]2C1
barrier: 1.39 ± 0.03 eV
reaction energy: -0.92 ± 0.03 eV

reactant: C=CC=C.c1c[nH]cn1
product: C/C=C\Cc1cnc[nH]1
barrier: 1.77 ± 0.03 eV
reaction energy: -1.04 ± 0.03 eV

reactant: C=CC=C.c1c[nH]cn1
product: C=C[C@@H](C)[C@@H]1C=NC=N1
barrier: 1.97 ± 0.03 eV
reaction energy: -0.26 ± 0.03 eV

reactant: C=CC=C.c1c[nH]cn1
product: C=CCCC1C=NC=N1
barrier: 2.17 ± 0.03 eV
reaction energy: -0.22 ± 0.03 eV

reactant: CON(C)[C@@H](O)[C@H]1CN1
product: [CH2-]/[NH+]=C\C(O)N(C)OC
barrier: 2.37 ± 0.03 eV
reaction energy: +0.97 ± 0.03 eV

reactant: CON(C)[C@@H](O)[C@H]1CN1
product: C/N=C(/O)C1CN1.CO
barrier: 2.68 ± 0.03 eV
reaction energy: -1.10 ± 0.03 eV

reactant: CON(C)[C@@H](O)[C@H]1CN1
product: CON(C)/C=C1\CN1.O
barrier: 3.07 ± 0.03 eV
reaction energy: +1.30 ± 0.03 eV

reactant: C=C/C=C/c1ccncc1.C=P
product: C1=CC(c2ccncc2)PCC1
barrier: 0.41 ± 0.04 eV
reaction energy: -1.85 ± 0.04 eV

reactant: C=C/C=C/c1ccncc1.C=P
product: C=C[C@@H]1C=C2C=CN=C[C@@H]2PC1
barrier: 0.81 ± 0.04 eV
reaction energy: -0.52 ± 0.04 eV

reactant: C=C/C=C/c1ccncc1.C=P
product: CPCC=C=Cc1ccncc1
barrier: 1.08 ± 0.04 eV
reaction energy: -0.68 ± 0.04 eV

reactant: C=C/C=C/c1ccncc1.C=P
product: C=C=CC(PC)c1ccncc1
barrier: 1.22 ± 0.04 eV
reaction energy: -0.50 ± 0.04 eV

reactant: C=C/C=C/c1ccncc1.C=P
product: C=C/C=C/C12C=CN(C=C1)PC2
barrier: 1.35 ± 0.04 eV
reaction energy: +0.30 ± 0.04 eV

reactant: C=C/C=C/c1ccncc1.C=P
product: C=CC(Cc1ccncc1)P=C
barrier: 1.40 ± 0.04 eV
reaction energy: -0.86 ± 0.04 eV

reactant: C#C/C=C(\C)B(O)O
product: C=C=CC(=C)B(O)O
barrier: 2.21 ± 0.02 eV
reaction energy: +0.07 ± 0.02 eV

reactant: C#C/C=C(\C)B(O)O
product: C=C=CC1(C)OB1O
barrier: 3.18 ± 0.03 eV
reaction energy: +1.40 ± 0.02 eV

reactant: C#C/C=C(\C)B(O)O
product: C#C/C=C/C.O=BO
barrier: 3.58 ± 0.09 eV
reaction energy: +1.21 ± 0.02 eV

reactant: CO/C=C/C=C/c1ccc(N)cc1
product: CO/C=C/C=C/C1=CCC(=N)C=C1
barrier: 3.72 ± 0.04 eV
reaction energy: +1.23 ± 0.04 eV

reactant: C=CC/C=C(/C)OC(F)(F)F
product: C=C(OC(F)(F)F)[C@@H]1C[C@H]1C
barrier: 2.91 ± 0.03 eV
reaction energy: +0.19 ± 0.03 eV

reactant: C=CC/C=C(/C)OC(F)(F)F
product: C=C=CCC=C.OC(F)(F)F
barrier: 2.99 ± 0.03 eV
reaction energy: +1.23 ± 0.03 eV

reactant: C=CC/C=C(/C)OC(F)(F)F
product: C#C.C=CC(C)OC(F)(F)F
barrier: 3.26 ± 0.03 eV
reaction energy: +1.72 ± 0.03 eV

reactant: C=CC/C=C(/C)OC(F)(F)F
product: C=CC(=C)C(C)OC(F)(F)F
barrier: 3.30 ± 0.03 eV
reaction energy: -0.14 ± 0.03 eV

reactant: C=CC/C=C(/C)OC(F)(F)F
product: C=C1C[C@@H]1[C@H](C)OC(F)(F)F
barrier: 3.73 ± 0.03 eV
reaction energy: +0.62 ± 0.03 eV

reactant: C=CC/C=C(/C)OC(F)(F)F
product: C=CCC(C(C)=O)C(F)(F)F
barrier: 4.05 ± 0.09 eV
reaction energy: -0.59 ± 0.03 eV

reactant: C=CCC(=C)C.CS
product: C=C(C)CC(C)SC
barrier: 1.94 ± 0.03 eV
reaction energy: -1.06 ± 0.02 eV

reactant: C=CCC(=C)C.CS
product: C=CCC(C)(C)SC
barrier: 1.99 ± 0.02 eV
reaction energy: -0.98 ± 0.02 eV

reactant: C=CCC(=C)C.CS
product: C=CCC(C)CSC
barrier: 2.14 ± 0.03 eV
reaction energy: -0.91 ± 0.02 eV

reactant: C=CCC(=C)C.CS
product: C=C(C)CCCSC
barrier: 2.32 ± 0.09 eV
reaction energy: -0.99 ± 0.02 eV

reactant: C=CCC(=C)C.CS
product: C=C(C)CCCCS
barrier: 3.91 ± 0.03 eV
reaction energy: -1.04 ± 0.02 eV

reactant: C=C/C=C/P(C)C.C=[N+](C)[O-]
product: CN1CCC(/C=C/P(C)C)O1
barrier: 0.50 ± 0.03 eV
reaction energy: -1.23 ± 0.03 eV

reactant: C=C/C=C/P(C)C.C=[N+](C)[O-]
product: C=C[C@@H]1ON(C)C[C@H]1P(C)C
barrier: 0.54 ± 0.03 eV
reaction energy: -1.17 ± 0.03 eV

reactant: C=C/C=C/P(C)C.C=[N+](C)[O-]
product: CN1CC(/C=C/P(C)C)CO1
barrier: 0.61 ± 0.03 eV
reaction energy: -1.17 ± 0.03 eV

reactant: C=C/C=C/P(C)C.C=[N+](C)[O-]
product: C=C/C=C/P(C)(C)=O.C=NC
barrier: 2.51 ± 0.10 eV
reaction energy: -2.87 ± 0.03 eV

reactant: C/C=N/c1nnsc1C.C1C2[NH+]3N[B-]123
product: Cc1snnc1N[C@@H](C)N1NB2C[C@@H]21
barrier: 1.40 ± 0.04 eV
reaction energy: -0.80 ± 0.04 eV

reactant: C=CC=C.C=P
product: C1=CCPCC1
barrier: 0.43 ± 0.02 eV
reaction energy: -2.01 ± 0.02 eV

reactant: C=CC=C.C=P
product: C=C=CCPC
barrier: 1.05 ± 0.02 eV
reaction energy: -0.70 ± 0.02 eV

reactant: C=CC=C.C=P
product: C=CCCP=C
barrier: 1.16 ± 0.02 eV
reaction energy: -1.02 ± 0.02 eV

reactant: C=CC=C.C=P
product: C=PC/C=C\C
barrier: 1.17 ± 0.09 eV
reaction energy: -1.11 ± 0.02 eV

reactant: C=CC=C.C=P
product: C=CC(C)P=C
barrier: 1.49 ± 0.02 eV
reaction energy: -1.07 ± 0.02 eV

reactant: C=C(N)[C@@H]1OCSC[C@@]1(C)O
product: CC(=O)CSCO/C=C(/C)N
barrier: 1.71 ± 0.03 eV
reaction energy: +0.36 ± 0.03 eV

reactant: C=C(N)[C@@H]1OCSC[C@@]1(C)O
product: CC(=N)[C@@H]1OCSC[C@@]1(C)O
barrier: 3.09 ± 0.03 eV
reaction energy: -0.01 ± 0.03 eV

reactant: C=C(N)[C@@H]1OCSC[C@@]1(C)O
product: C=C(N)COCSCC(C)=O
barrier: 4.02 ± 0.03 eV
reaction energy: +0.53 ± 0.03 eV

reactant: C=C(N)[C@@H]1OCSC[C@@]1(C)O
product: C=C(N)C(OCSC)C(C)=O
barrier: 4.35 ± 0.04 eV
reaction energy: +0.39 ± 0.03 eV

reactant: C=C(N)[C@@H]1OCSC[C@@]1(C)O
product: C=C=N.CC1(O)[CH-][OH+]CSC1
barrier: 4.71 ± 0.03 eV
reaction energy: +5.04 ± 0.03 eV

reactant: NC/C=C\C=C\Br
product: N/C=C\C=C/CBr
barrier: 1.60 ± 0.02 eV
reaction energy: -0.37 ± 0.02 eV

reactant: NC/C=C\C=C\Br
product: BrC1[CH-]C=CC[NH2+]1
barrier: 1.81 ± 0.02 eV
reaction energy: +1.70 ± 0.02 eV

reactant: NC/C=C\C=C\Br
product: NC[C@@H]1C=C[C@@H]1Br
barrier: 1.90 ± 0.02 eV
reaction energy: +0.35 ± 0.02 eV

reactant: NC/C=C\C=C\Br
product: [NH3+]C/[C-]=C\C=C\Br
barrier: 2.98 ± 0.02 eV
reaction energy: +2.94 ± 0.02 eV

reactant: NC/C=C\C=C\Br
product: Br/C=C/CC1CN1
barrier: 3.60 ± 0.02 eV
reaction energy: +0.56 ± 0.02 eV